Computed reactions and their energies (electronic energies, gas phase; ±0.6 kcal/mol)

reactant: C/C=C/C1=C(CC)[CH2:1][NH:2]1
product: C/C=C/C(C(CC)=[CH2:1])=[NH:2]
bonds: broken C1-N2
reaction energy: -16.0 kcal/mol

reactant: C/[CH:1]=C/C1=[C:2](C[CH3:3])CN1
product: C[C@@H:1]1C=C2NC[C@@H:2]2C[CH2:3]1
bonds: broken C3-H4; formed C1-C3, C2-H4
reaction energy: -15.1 kcal/mol

reactant: C/C=[CH:1]/C1=C(CC)C[NH:2]1
product: C/C=[C-:1]/C1=C(CC)C[NH2+:2]1
bonds: broken C1-H3; formed N2-H3
reaction energy: 64.1 kcal/mol